Easiest reactions found, calculated (gas phase, no zero-point energy; products apart; machine-learned potential, ±3 kJ/mol)

reactant: CC[C@@H](C)S[C@@](O)(CC)NC
product: CC/C(O)=N/C.CCC(C)S
barrier: 150 kJ/mol
reaction energy: 31 kJ/mol

reactant: CC[C@@H](C)S[C@@](O)(CC)NC
product: CC.CCC(C)SC(=O)NC
barrier: 360 kJ/mol
reaction energy: -43 kJ/mol